Computed activation energies (gas phase, no zero-point energy; closed-shell steps only; ±3 kJ/mol)

NOC(CCO)OCO
1. C=O.NOC(O)CCO; barrier 214 kJ/mol  (loss of formaldehyde)
2. C=CC(ON)OCO.O; barrier 309 kJ/mol  (loss of water)
3. N.O=C(CCO)OCO; barrier 323 kJ/mol  (loss of ammonia)